Isomers by computed energy, kJ/mol (gas phase, no zero-point energy; best shapes found; ±3 kJ/mol)

| isomer | energy |
|---|---|
| CC(=N)C[SiH2]C/C(CO)=N/N | 0 |
| CC1(N)C[SiH2]C/C(=C/O)N1N | 6 |
| CC(=N)C[SiH2]C/C(=C/O)NN | 25 |
| C=C(N)C[SiH2]C/C(CO)=N/N | 39 |